Substituent effects on [R]C=CC=C (ring closure (ring of 4)), calculated (gas phase, no zero-point energy; lowest routes found)

R = tert-butyl: C=C/C=C/C(C)(C)C → CC(C)(C)C1C=CC1

| R | barrier (kJ/mol) | reaction energy (kJ/mol) |
|---|---|---|
| dimethylphosphino | 184 ± 2 | +52 ± 2 |
| trimethylsilyl | 198 ± 2 | +55 ± 2 |
| methylthio | 177 ± 2 | +57 ± 2 |
| cyanomethyl | 194 ± 2 | +46 ± 2 |
| chloromethyl | 192 ± 2 | +45 ± 2 |
| acetoxy | 171 ± 1 | +44 ± 1 |
| trifluoromethoxy | 167 ± 3 | +39 ± 3 |
| ethyl | 192 ± 1 | +50 ± 1 |
| methyl | 193 ± 1 | +52 ± 1 |
| isopropyl | 191 ± 1 | +49 ± 1 |
| bromo | 172 ± 2 | +37 ± 1 |
| methoxy | 172 ± 1 | +62 ± 1 |
| acetamido | 172 ± 2 | +61 ± 2 |
| methoxymethyl | 190 ± 1 | +46 ± 1 |
| cyclopropyl | 188 ± 1 | +55 ± 1 |
| aminomethyl | 193 ± 2 | +50 ± 2 |
| propargyl | 195 ± 1 | +47 ± 1 |
| dimethylamino | 167 ± 2 | +70 ± 2 |
| propynyl | 187 ± 1 | +63 ± 1 |
| difluoromethyl | 194 ± 2 | +40 ± 2 |
| trifluoromethyl | 193 ± 3 | +37 ± 2 |
| fluoro | 168 ± 2 | +40 ± 1 |
| tert-butyl | 190 ± 1 | +50 ± 1 |
| cyclobutyl | 194 ± 1 | +52 ± 1 |
| H | 196 ± 3 | +49 ± 1 |